Easiest reactions found, calculated (gas phase, no zero-point energy; relative to separate molecules; closed-shell steps only; machine-learned potential, ±0.6 kcal/mol)

reaction, barrier, reaction energy (kcal/mol)
CN/C(C)=C1\CC=C1NN >> C=CC(=C=C(C)NC)NN  45.0  7.4
CNC1N=CN1.O=C(Cl)/N=N/Br >> CN[C@@H]1N=CN1[C@@](O)(Cl)/N=N/Br  32.6  -13.3
CC1=NC(C=N)CB1 >> B/C(C)=N\C(=C)C=N  42.2  23.1
CC1=NC(C=N)CB1 >> C/C=N/C1C=NBC1  46.3  -8.2
CC1=NC(C=N)CB1 >> CC1=NC(C)C=NB1  48.5  -14.8
CC1=NC(C=N)CB1 >> C=C1BCC(C=N)N1  71.1  3.2